Lowest calculated barriers found (gas phase, electronic energies; products apart)

reaction, barrier, reaction energy (kcal/mol)
C[C@H]1C[C@@H](S[C@H](C)S)C1=C=O >> CC=S.C[C@H]1C[C@@H](S)C1=C=O  44.0 ± 0.8  22.8 ± 0.8
C[Si](C)(O)C1=NOC1 >> C=C(N=O)[Si](C)(C)O  36.6 ± 0.6  0.3 ± 0.6
C[Si](C)(O)C1=NOC1 >> C=O.C[Si](C)(O)C#N  36.9 ± 2.1  -41.8 ± 0.6
C[Si](C)(O)C1=NOC1 >> C[Si](C)(O)N1[C]CO1  40.7 ± 0.6  24.1 ± 0.6
C[Si](C)(O)C1=NOC1 >> [C-]#[N+]OC[Si](C)(C)O  66.9 ± 0.6  22.6 ± 0.6